Loss of propene, calculated (electronic energies, gas phase; products apart; closed-shell steps only; from a machine-learned potential)

(barrier, reaction energy; kcal/mol)
COC(Cl)(C(C)=O)C(C)C → C=CC.COC(Cl)C(C)=O: 100.2 ± 0.7, 26.5 ± 0.7
CC(C)C(C)C(=O)Br → C/C=C(\O)Br.C=CC: 64.5 ± 0.6, 44.7 ± 0.6
B/C=C(\O)OC(C)C → BCC(=O)O.C=CC: 44.3 ± 0.6, 9.3 ± 0.6
CCCN(CN)N(C)CO → C=CC.CN(CO)NCN: 78.3 ± 0.7, 16.6 ± 0.7
CCCC=[N+]=[N-] → C#[N+][NH-].C=CC: 62.3 ± 0.5, 47.5 ± 0.4
BCOCOC(C)C → BCOCO.C=CC: 73.4 ± 0.6, 19.5 ± 0.6
CCC(N)(F)CC(C)C → C=CC.CCC(C)(N)F: 117.5 ± 0.7, 22.6 ± 0.6
C=CCC(C)(O)COC → C=CC.COCC(C)=O: 45.6 ± 0.4, 13.3 ± 0.4
CCCC(F)(Cl)OC(C)C → C=CC.CCCC(O)(F)Cl: 63.4 ± 0.7, 18.6 ± 0.7
CC(C)C(C)(CF)C(=O)CN → C/C(CF)=C(\O)CN.C=CC: 62.4 ± 0.8, 30.6 ± 0.8
C=CCOC(O)/C=C/O → C=CC.O=C(O)/C=C/O: 44.3 ± 0.4, -19.5 ± 0.4
C/N=C(\F)C(Cl)C(C)C → C=CC.CN/C(F)=C\Cl: 63.8 ± 0.6, 36.0 ± 0.6